Computed reactions, easiest found (gas phase, no zero-point energy; reactants and products apart; closed-shell steps only; machine-learned potential, ±0.02 eV)

{
  "reactant": "CC1=C(C=O)N1.SCC1NN1",
  "reactions_ev": [
    {
      "product": "CC1([NH+]2NC2CS)N/C1=C\\[O-]",
      "barrier": 0.61,
      "reaction_energy": -0.24,
      "type": "addition"
    },
    {
      "product": "CC1=C([C@H](O)N2N[C@H]2CS)N1",
      "barrier": 1.44,
      "reaction_energy": -0.41,
      "type": "addition"
    }
  ]
}

---

{
  "reactant": "C/N=C1\\C=CNC1",
  "reactions_ev": [
    {
      "product": "C/N=C1/[CH-][NH+]=CC1",
      "barrier": 2.77,
      "reaction_energy": 1.16,
      "type": "hydrogen shift"
    },
    {
      "product": "CN1C/C1=C\\C=N",
      "barrier": 2.79,
      "reaction_energy": 1.61,
      "type": "[1,5] shift of a group"
    },
    {
      "product": "CNc1cc[nH]c1",
      "barrier": 2.83,
      "reaction_energy": -0.42,
      "type": "[1,3] hydrogen shift"
    },
    {
      "product": "CNC1=CC=NC1",
      "barrier": 3.94,
      "reaction_energy": -0.18,
      "type": "[1,5] hydrogen shift"
    },
    {
      "product": "C=NC1=CCNC1",
      "barrier": 4.08,
      "reaction_energy": 0.54,
      "type": "[1,5] hydrogen shift"
    }
  ]
}

---

{
  "reactant": "CCS/N=C(/C)F",
  "reactions_ev": [
    {
      "product": "C=C=NSCC.F",
      "barrier": 2.38,
      "reaction_energy": 1.36,
      "type": "loss of hydrogen fluoride"
    }
  ]
}

---

{
  "reactant": "O=C1C=COCS1",
  "reactions_ev": [
    {
      "product": "C=S.O=C=CC=O",
      "barrier": 1.91,
      "reaction_energy": 1.53,
      "type": "retro-[4+2] cycloaddition"
    },
    {
      "product": "OC1=C=COCS1",
      "barrier": 3.01,
      "reaction_energy": 2.13,
      "type": "[1,3] hydrogen shift"
    },
    {
      "product": "O=C=CCOC=S",
      "barrier": 3.04,
      "reaction_energy": 0.78
    }
  ]
}